Hydrogen shift, carried by another molecule: 6 computed examples (gas phase, electronic energies; relative to the pair in contact; ±2 kJ/mol)

barrier in kJ/mol
- O=C1C=C(CCl)C(=O)N1.[Cl-] → O=C1N=C(O)C=C1CCl.[Cl-]: 70
- CP(C)CN=C=N.[Br-] → CP(C)CNC#N.[Br-]: 113
- C#CCCN=C=N.[Br-] → C#CCCNC#N.[Br-]: 134
- C=CCN=C=N.[Cl-] → C=CCNC#N.[Cl-]: 86
- N=C=NCCF.[Cl-] → N#CNCCF.[Cl-]: 82
- CN(C)CN=C=N.[Br-] → CN(C)CNC#N.[Br-]: 118